Calculated reactions, lowest barriers found (gas phase, no zero-point energy; products apart; machine-learned potential)

reaction, reaction energy, barrier (kcal/mol)
C=Cc1nosc1=O -> C=CC#[N+][O-].O=C=S | 8 ± 1 | 37 ± 1
C=Cc1nosc1=O -> O=C1SON2CC=C12 | 44 ± 1 | 55 ± 1
C=Cc1nosc1=O -> C=C/N=C1/OSC1=O | -1 ± 1 | 64 ± 2